Computed reactions, easiest found (gas phase, no zero-point energy; reactants and products apart; closed-shell steps only)

C[C@@H]1C=C[C@@](C)(CS)N1

| product | reaction energy (kcal/mol) | barrier (kcal/mol) | kind |
|---|---|---|---|
| C=S.CC1=CCC(C)N1 | 24.5 ± 0.6 | 44.4 ± 0.6 |  |
| C[C@H]1N[C@]2(C)CS[C@H]1C2 | -14.6 ± 0.6 | 55.6 ± 2.1 |  |
| CS.Cc1ccc(C)[nH]1 | -3.1 ± 0.6 | 58.0 ± 0.6 | loss of methanethiol |
| C=C/C=C\C(C)(N)CS | 13.5 ± 0.6 | 71.6 ± 0.6 |  |
| C=S.C[C@@H]1C=C[C@H](C)N1 | 30.9 ± 0.6 | 74.2 ± 0.6 |  |
| CC1=C[CH-]C(C)(CS)[NH2+]1 | 45.2 ± 0.6 | 74.6 ± 0.6 | [1,2] hydrogen shift |
| C=CC(C)/N=C(/C)CS | 13.5 ± 0.6 | 86.7 ± 0.7 |  |

---

C=CC=C=CC.OC1SCN1O

| product | reaction energy (kcal/mol) | barrier (kcal/mol) | kind |
|---|---|---|---|
| C=C/C=C(\CC)ON1CSC1O | -31.5 ± 0.8 | 55.7 ± 0.8 | addition |
| C/C=C\C(=C\C)[C@@H]1S[C@@H](O)N1O | -28.0 ± 0.8 | 68.1 ± 0.9 | addition |

---

C=CC1COC(=C)CC1=O

| product | reaction energy (kcal/mol) | barrier (kcal/mol) | kind |
|---|---|---|---|
| C=CC(=C)C(=O)CC(=C)O | 4.5 ± 0.4 | 65.3 ± 0.4 |  |
| C=C.C=C1CC(=O)C=CO1 | 16.8 ± 0.4 | 81.2 ± 2.0 | loss of ethylene |
| C=C=CCOC(=C)C[C]O | 85.7 ± 0.4 | 108.3 ± 0.4 |  |